Lowest calculated barriers found (electronic energies, gas phase; reactants and products apart; closed-shell steps only)

F[C@]12C[C@H]1C=NO2
→ O=C(F)CC1C=N1: ΔE = -26 ± 1 kcal/mol, barrier 33 ± 2 kcal/mol
→ C#N.C=CC(=O)F: ΔE = -41 ± 1 kcal/mol, barrier 34 ± 2 kcal/mol  (loss of hydrogen cyanide)
→ FC1=CC=CNO1: ΔE = 2 ± 1 kcal/mol, barrier 48 ± 1 kcal/mol
→ C=C1ON=CC1F: ΔE = -7 ± 1 kcal/mol, barrier 50 ± 2 kcal/mol
→ C=C(F)/C=C\N=O: ΔE = 16 ± 1 kcal/mol, barrier 53 ± 2 kcal/mol
→ N=C=CCC(=O)F: ΔE = -43 ± 1 kcal/mol, barrier 72 ± 1 kcal/mol

---

CN(C)C.NC(=O)CO
→ COC(N)(CO)N(C)C: ΔE = 11 ± 1 kcal/mol, barrier 76 ± 1 kcal/mol

---

O=C1[C@H]2[C@@H](Cl)N12
→ O=C=N/C=C/Cl: ΔE = -47 ± 1 kcal/mol, barrier 23 ± 1 kcal/mol
→ O=C=C/N=C/Cl: ΔE = -23 ± 1 kcal/mol, barrier 28 ± 1 kcal/mol
→ O=C=C/N=C\Cl: ΔE = -28 ± 1 kcal/mol, barrier 29 ± 1 kcal/mol
→ Cl.O=C=C1C=N1: ΔE = 31 ± 1 kcal/mol, barrier 38 ± 1 kcal/mol  (loss of hydrogen chloride)
→ O=C=C1NC1Cl: ΔE = 5 ± 1 kcal/mol, barrier 57 ± 1 kcal/mol